[R]CCCl with formonitrile oxide: calculated barriers for 5 substituents R (electronic energies, gas phase; relative to separate molecules; closed-shell steps only; lowest routes found; from a machine-learned potential, ±2 kJ/mol)

R = chloro: C#[N+][O-].ClCCCl → Cl/C=N\OCCCl

R,barrier relative to R = H / kJ/mol,reaction energy / kJ/mol
methoxy,-10,-98
chloro,-5,-100
isopropenyl,-1,-100
H,0,-101
carboxymethyl,30,-98
(R = H: 229 kJ/mol)